Easiest reactions found, calculated (electronic energies, gas phase)

{"reactant": "C=CC(=O)[SiH2]S", "reactions_kcal_mol": [{"product": "C=CC1(O)[SiH2]S1", "reaction_energy": 12.7, "barrier": 24.9, "error": 0.4}, {"product": "CC(C#[O+])[SiH2][S-]", "reaction_energy": 7.6, "barrier": 37.0, "error": 0.5}, {"product": "C=C/C(O)=[SiH]\\S", "reaction_energy": 20.4, "barrier": 51.8, "error": 0.5, "type": "[1,3] hydrogen shift"}, {"product": "O=C1CCS[SiH2]1", "reaction_energy": -14.7, "barrier": 57.3, "error": 2.0}]}